Isomers, calculated energies in eV (electronic energies, gas phase; best shapes found; ±0.03 eV)

isomer,energy
O=C(CN[N+](=O)[O-])NCBr,0.00
O=C(C/N=[N+](\[O-])O)NCBr,0.27
N=[N+]([O-])OCC(=O)NCBr,0.64